Calculated reaction path (gas phase, no zero-point energy; machine-learned potential, ±0.02 eV)

[SiH3]C(/C=C/Cl)=N\CBr → C=N[C]/C=C/Cl.[SiH3]Br

15
reactant, positions in Å
Si 0.72 1.30 0.43
C -0.20 -0.29 -0.12
C -0.10 -0.74 -1.52
C 0.59 -0.10 -2.46
Cl 0.69 -0.68 -4.07
N -0.92 -1.06 0.62
C -1.13 -0.73 2.00
Br 0.51 -0.88 3.07
H 0.07 1.88 1.62
H 2.13 0.98 0.70
H 0.64 2.27 -0.67
H -0.62 -1.66 -1.75
H 1.13 0.82 -2.30
H -1.80 -1.45 2.45
H -1.48 0.29 2.16

15
transition state, 1.43 eV above the reactant
Si 0.97 1.12 0.77
C -0.29 -0.11 -0.15
C -0.24 -0.61 -1.51
C 0.68 -0.11 -2.34
Cl 0.84 -0.64 -3.96
N -1.14 -0.55 0.66
C -1.75 -0.87 1.71
Br 1.50 0.14 2.92
H -0.14 1.78 1.52
H 2.12 0.28 0.28
H 1.25 2.28 -0.17
H -0.93 -1.38 -1.83
H 1.38 0.65 -2.04
H -1.32 -1.62 2.36
H -2.70 -0.40 1.94

15
product, 0.56 eV relative to the reactant
Si 1.24 0.85 1.44
C -0.36 -0.21 -0.30
C -0.28 -0.33 -1.75
C 0.74 0.25 -2.38
Cl 0.94 0.17 -4.07
N -1.27 -0.72 0.35
C -2.11 -1.17 1.20
Br 2.57 1.71 3.06
H -0.10 1.03 2.01
H 1.71 -0.54 1.36
H 1.58 1.69 0.29
H -1.03 -0.88 -2.30
H 1.51 0.81 -1.86
H -1.95 -2.14 1.64
H -2.96 -0.56 1.46

Changing bonds at start, saddle and product (Å; atoms numbered as listed): Si1–C2 1.91, 1.99, 2.59; C7–Br8 1.96, 3.61, 5.79; Si1–Br8 3.42, 2.42, 2.27


O=C1CCP(O)C1O → O=PCC/C(O)=C\O

15
reactant, positions in Å
O 1.80 -1.32 0.26
C 1.08 -0.35 0.36
C 1.01 0.79 -0.63
C -0.45 0.77 -1.12
P -1.45 -0.41 -0.05
O -1.16 -1.86 -0.72
C -0.13 -0.32 1.26
O -0.23 0.95 1.88
H 1.24 1.73 -0.13
H 1.73 0.62 -1.43
H -0.92 1.75 -1.08
H -0.54 0.40 -2.14
H -0.22 -2.10 -0.80
H -0.12 -1.16 1.96
H -1.11 1.02 2.27

15
transition state, 1.02 eV above the reactant
O 1.24 -1.56 -0.04
C 0.87 -0.34 0.36
C 0.95 0.80 -0.61
C -0.45 0.77 -1.24
P -1.45 -0.50 -0.23
O -1.11 -1.84 -0.84
C 0.02 -0.23 1.44
O -0.26 1.02 1.93
H 1.14 1.74 -0.09
H 1.75 0.62 -1.32
H -0.94 1.74 -1.24
H -0.44 0.37 -2.26
H 0.42 -1.96 -0.50
H -0.14 -1.09 2.09
H -1.07 0.98 2.44

15
product, 0.88 eV relative to the reactant
O 0.97 -1.75 0.40
C 0.69 -0.42 0.50
C 0.54 0.39 -0.76
C -0.92 0.64 -1.15
P -1.91 -0.81 -1.63
O -1.06 -2.02 -1.50
C 0.59 0.14 1.71
O 0.35 1.49 1.82
H 1.03 1.35 -0.62
H 1.06 -0.13 -1.57
H -1.46 1.12 -0.33
H -1.01 1.33 -2.00
H 0.42 -2.11 -0.31
H 0.68 -0.45 2.61
H 0.55 1.76 2.72

Bond lengths, start to saddle to product (Å; atoms in order): P5–C7 1.87, 2.25, 4.28; O6–H13 0.97, 1.57, 1.90; O1–H13 2.41, 1.03, 0.97